Calculated start, saddle point and product (electronic energies, gas phase; machine-learned potential, ±0.6 kcal/mol)

C[C@@H](S)S/C(=C\O)[C@@H](C)N → CC(N)C(=S)CO.CC=S

23
reactant, positions in Å
C 0.3 2.5 -0.2
C 1.6 1.8 -0.0
S 2.2 1.8 1.7
S 1.6 0.1 -0.8
C 0.3 -0.7 0.1
C 0.7 -1.5 1.1
O 1.9 -1.7 1.6
C -1.1 -0.7 -0.5
C -1.2 -1.6 -1.8
N -2.0 -1.2 0.5
H 0.4 3.6 0.2
H -0.5 2.1 0.4
H 0.0 2.6 -1.2
H 2.4 2.3 -0.6
H 1.2 1.0 2.2
H -0.1 -2.1 1.6
H 2.5 -1.1 1.1
H -1.3 0.3 -0.8
H -0.4 -1.2 -2.5
H -1.0 -2.6 -1.5
H -2.2 -1.5 -2.2
H -2.9 -1.3 0.1
H -2.1 -0.6 1.3

23
transition state, 37.4 kcal/mol above the reactant
C 0.5 2.8 -0.4
C 1.5 2.0 0.3
S 1.3 1.4 1.9
S 1.5 0.1 -1.2
C 0.4 -0.8 -0.2
C 0.9 -1.4 1.0
O 2.3 -1.7 1.1
C -1.1 -0.7 -0.4
C -1.5 -1.8 -1.4
N -1.8 -0.9 0.9
H 0.5 3.8 0.0
H -0.5 2.5 -0.2
H 0.6 2.9 -1.5
H 2.5 2.1 -0.0
H 0.8 -0.2 1.5
H 0.3 -2.0 1.6
H 2.7 -1.2 0.4
H -1.2 0.3 -0.9
H -1.0 -1.6 -2.4
H -1.3 -2.7 -1.0
H -2.6 -1.7 -1.6
H -2.7 -1.0 0.7
H -1.6 -0.1 1.5

23
product, 18.6 kcal/mol relative to the reactant
C 0.2 3.0 -0.2
C 1.1 2.6 0.8
S 0.8 1.8 2.2
S 1.6 -0.3 -1.5
C 0.6 -0.9 -0.4
C 1.1 -1.7 0.7
O 2.4 -2.2 0.6
C -0.9 -0.6 -0.5
C -1.5 -1.7 -1.3
N -1.5 -0.6 0.9
H 0.2 4.0 -0.4
H -0.9 2.7 0.1
H 0.4 2.5 -1.1
H 2.2 2.8 0.6
H 0.9 -1.1 1.7
H 0.4 -2.6 0.8
H 2.8 -1.7 -0.1
H -1.0 0.4 -1.0
H -1.1 -1.7 -2.3
H -1.4 -2.6 -0.9
H -2.6 -1.5 -1.4
H -2.5 -0.7 0.8
H -1.2 0.2 1.4

Bond lengths, start to saddle to product (Å; atoms in order): C2–S4 1.83, 2.42, 3.77; S3–H15 1.34, 1.75, 3.01; C6–H15 2.82, 1.29, 1.10


CONC(N)O → CONC=O.N (loss of ammonia)

14
reactant, positions in Å
C 0.3 -1.4 -1.5
O 0.5 -1.0 -0.2
N 0.9 0.4 -0.2
C 0.1 1.0 0.8
N -1.4 0.9 0.6
O 0.4 0.6 2.1
H 1.3 -1.3 -2.1
H 0.1 -2.5 -1.4
H -0.4 -0.8 -2.0
H 1.8 0.4 0.2
H 0.3 2.1 0.7
H -1.7 1.4 -0.2
H -1.5 -0.1 0.5
H -0.3 0.8 2.7

14
transition state, 41.2 kcal/mol above the reactant
C 0.4 -1.6 -1.3
O 0.4 -1.0 -0.1
N 0.8 0.4 -0.3
C 0.2 1.2 0.8
N -1.3 0.9 0.8
O 0.5 0.9 2.1
H 1.4 -1.6 -1.8
H 0.1 -2.6 -1.2
H -0.3 -1.1 -2.0
H 1.8 0.4 -0.0
H 0.4 2.2 0.5
H -1.9 1.7 0.7
H -1.5 0.1 0.2
H -0.9 0.6 1.9

14
product, -2.4 kcal/mol relative to the reactant
C 1.2 -2.4 -0.3
O 1.9 -1.2 0.2
N 1.4 -0.1 -0.4
C 0.3 0.5 0.2
N -2.2 2.5 0.4
O -0.4 -0.0 1.0
H 1.3 -2.4 -1.4
H 1.7 -3.2 0.1
H 0.2 -2.3 -0.0
H 2.1 0.5 -0.9
H 0.1 1.5 -0.2
H -2.6 3.1 1.0
H -2.8 2.2 -0.3
H -2.0 1.6 0.9

Changing bonds at start, saddle and product (Å; atoms numbered as listed): C4–N5 1.43, 1.53, 3.17; O6–H14 0.96, 1.40, 2.28; N5–H14 2.29, 1.19, 1.01